Computed reactions, easiest found (gas phase, no zero-point energy; products apart; closed-shell steps only; from a machine-learned potential)

**C=CC(CN)OC/C=C\OC**
- C/C=C\OC/C=C\OC.C=N: activation energy 54.4 ± 0.8 kcal/mol; reaction energy 20.3 ± 0.8 kcal/mol
- C=C[C@H](CN)OC[C@@H](C)C=O: activation energy 81.7 ± 0.8 kcal/mol; reaction energy -21.1 ± 0.8 kcal/mol
- C=C[C@H]1OC[C@H](COC)[C@@H]1N: activation energy 91.1 ± 0.8 kcal/mol; reaction energy -17.2 ± 0.8 kcal/mol

* * *

**CC/N=C/CC#N**
- CCN/C=C/C#N: activation energy 57.8 ± 0.5 kcal/mol; reaction energy -3.5 ± 0.5 kcal/mol
- CCN/C=C\C#N: activation energy 58.8 ± 0.5 kcal/mol; reaction energy -4.0 ± 0.5 kcal/mol
- C=C.N#CCC=N: activation energy 71.8 ± 0.5 kcal/mol; reaction energy 23.7 ± 0.5 kcal/mol
- CC/N=C/C1C=N1: activation energy 79.5 ± 2.1 kcal/mol; reaction energy 41.4 ± 0.5 kcal/mol
- C#N.C=C/N=C/C: activation energy 86.6 ± 0.5 kcal/mol; reaction energy 25.5 ± 0.5 kcal/mol

* * *

**C=COC(=O)N(C)O**
- CC1OC(=O)N(C)O1: activation energy 43.5 ± 0.6 kcal/mol; reaction energy -19.0 ± 0.6 kcal/mol
- C#C.CN(O)C(=O)O: activation energy 57.8 ± 0.6 kcal/mol; reaction energy 27.7 ± 0.6 kcal/mol
- C=COC1(O)ON1C: activation energy 61.0 ± 0.6 kcal/mol; reaction energy 26.1 ± 0.6 kcal/mol
- C=COC(=O)N=C.O: activation energy 66.8 ± 0.6 kcal/mol; reaction energy -16.8 ± 0.6 kcal/mol
- CN1C(=O)OC1CO: activation energy 73.5 ± 2.1 kcal/mol; reaction energy -35.7 ± 0.6 kcal/mol
- C=CO/C(=N\O)OC: activation energy 81.0 ± 0.6 kcal/mol; reaction energy 23.4 ± 0.6 kcal/mol
- CN1OCCOC1=O: activation energy 83.0 ± 0.6 kcal/mol; reaction energy -6.5 ± 0.6 kcal/mol